Calculated relative energies of isomers, kJ/mol (gas phase, no zero-point energy; best shapes found; ±2 kJ/mol)

O=C1CC2=NC=NC12O < O=C1CC2=NC(O)N=C12 < C=c1ncn(O)c1=C=O < O=C1CC2=C1N(O)C=N2 < OC1=CC2=C1N(O)C=N2
0, 14, 88, 91, 270

CCC1(S)COCO1 < CC1(CS)COCO1 < CCC(=S)OCOC < CCC(=S)COCO < C/C=C(\S)COCO < C/C=C(/S)COCO ≈ CC/C(S)=C\OCO
0, 2, 17, 33, 37, 42, 42

N=C1CC(=S)P(Cl)O1 < N#CCC(=S)P(O)Cl < N#C/C=C(/S)P(O)Cl < N#CC(C=S)P(O)Cl < C=C=NC(=S)P(O)Cl < OP(Cl)C(=S)C1C=N1
0, 1, 4, 16, 98, 157

C/C=N/C(=O)C(C)([SiH3])CCN < CCN1NCCC(C)([SiH3])C1=O < CC/N=C(\O)C(C)([SiH3])CC=N < C=CNN(CC)C(=O)C(C)[SiH3]
0, 19, 30, 80